Computed activation energies (gas phase, electronic energies; relative to separate molecules; closed-shell steps only)

From COC1(O)CCN1S
1. COC(=O)CCNS; activation energy 37 ± 1 kcal/mol
2. CO.O=C1CCN1S; activation energy 40 ± 1 kcal/mol
3. CCN(S)C(=O)OC; activation energy 63 ± 1 kcal/mol
4. CN(S)CCC(=O)O; activation energy 68 ± 1 kcal/mol

---

From C[C@@H](F)[C@@H](C)[C@]1(C)C[C@@H]1C
1. C/C=C(\C)[C@]1(C)C[C@@H]1C.F; activation energy 61 ± 1 kcal/mol
2. C=C(C)[C@@H](C)[C@H](C)[C@@H](C)F; activation energy 68 ± 2 kcal/mol
3. CC(C)=C(C)[C@H](C)[C@@H](C)F; activation energy 72 ± 1 kcal/mol
4. C=CC[C@@H](C)[C@H](C)[C@@H](C)F; activation energy 76 ± 2 kcal/mol
5. C=C(C(C)C)[C@H](C)[C@@H](C)F; activation energy 78 ± 2 kcal/mol
6. CC1=CC1C.CCC(C)F; activation energy 126 ± 1 kcal/mol

---

From CC#CS/C(N=S)=C(\F)CN
1. CC1=C=[S+]/C(=C(\F)CN)[N-]S1; activation energy 10 ± 2 kcal/mol
2. CC=C=[S+]C(=N/[S-])/C(F)=C/N; activation energy 45 ± 2 kcal/mol

---

From COC/[O+]=C(\C)C1=CCC1
1. C=C(OC[OH+]C)C1=CCC1; activation energy 38 ± 1 kcal/mol
2. C/[O+]=C(/C)C1=CCC1.C=O; activation energy 67 ± 1 kcal/mol

---

From CC#CC1=C(C)CC=C1
1. CC#CC1=CC=CC1C; activation energy 30 ± 1 kcal/mol
2. C=C1CC=CC1=C=CC; activation energy 51 ± 1 kcal/mol

---

From CC(=C=S)C#N.COc1no[nH]sn1S
1. COc1no[nH]sn1SC(=S)C(C)C#N; activation energy 36 ± 1 kcal/mol

---

From C=C1NC1=C.CC1=COC1F
1. C=C1N=C1C[C@H]1O[C@H](F)[C@@H]1C; activation energy 23 ± 1 kcal/mol
2. C=C1N=C1C[C@]1(C)CO[C@H]1F; activation energy 27 ± 1 kcal/mol
3. C=C1N[C@]12C[C@]1(C)[C@@H](F)O[C@@H]12; activation energy 33 ± 2 kcal/mol
4. C[C@]12CC3=C(C[C@H]1O[C@@H]2F)N3; activation energy 34 ± 1 kcal/mol

---

From CC(Cl)(Cl)C1(C)CC1
1. C=C(Cl)C1(C)CC1.Cl; activation energy 47 ± 1 kcal/mol
2. C/C=C(\C)C(C)(Cl)Cl; activation energy 68 ± 1 kcal/mol
3. C=CC(C)C(C)(Cl)Cl; activation energy 68 ± 1 kcal/mol
4. C=C(CC)C(C)(Cl)Cl; activation energy 79 ± 2 kcal/mol
5. C/C=C(/C)C(C)(Cl)Cl; activation energy 105 ± 2 kcal/mol